Calculated start, saddle point and product (gas phase, no zero-point energy; ±0.5 kcal/mol)

CC1(O)C=C(S)C1 → C=C(S)/C=C(\C)O (ring opening)

15
reactant, positions in Å
C 0.1 0.7 1.7
C -0.5 0.3 0.4
O -1.9 0.6 0.5
C -0.2 -1.1 -0.1
C 0.5 -0.7 -1.2
S 1.3 -1.4 -2.5
C 0.2 0.8 -0.9
H -0.0 1.8 1.9
H -0.3 0.1 2.6
H 1.2 0.5 1.7
H -2.3 0.3 -0.3
H -0.4 -2.1 0.3
H 1.2 -2.7 -2.1
H 1.1 1.4 -0.7
H -0.4 1.3 -1.6

15
transition state, 28.6 kcal/mol above the reactant
C 0.2 0.6 1.6
C -0.7 0.1 0.5
O -2.0 0.4 0.9
C -0.5 -1.0 -0.3
C 0.5 -0.5 -1.2
S 1.7 -1.4 -2.1
C 0.4 0.9 -1.1
H 0.1 1.6 1.8
H -0.1 0.1 2.6
H 1.2 0.3 1.4
H -2.6 0.0 0.2
H -1.0 -1.9 -0.3
H 1.8 -2.4 -1.3
H 1.3 1.5 -1.2
H -0.5 1.4 -1.4

15
product, -8.8 kcal/mol relative to the reactant
C -0.1 0.7 1.6
C -0.9 -0.2 0.7
O -2.1 -0.6 1.3
C -0.6 -0.6 -0.5
C 0.6 -0.2 -1.2
S 1.5 -1.5 -2.0
C 1.1 1.1 -1.4
H -0.6 1.7 1.7
H -0.1 0.3 2.6
H 0.9 0.8 1.3
H -2.6 -1.2 0.7
H -1.2 -1.3 -1.0
H 1.3 -2.4 -1.1
H 2.0 1.3 -1.8
H 0.5 1.9 -1.0

Changing bonds at start, saddle and product (Å; atoms numbered as listed): C2-C7 1.57, 2.17, 3.14